Calculated reactions, lowest barriers found (electronic energies, gas phase; products apart; ±0.6 kcal/mol)

Reactant: B/C(NC)=C(/N)F
Product: [BH2-]=C([NH2+]C)C(=N)F
Barrier: 13.7 kcal/mol
Reaction energy: 4.3 kcal/mol

Reactant: B/C(NC)=C(/N)F
Product: BC(=C=N)NC.F
Barrier: 69.0 kcal/mol
Reaction energy: 23.3 kcal/mol

Reactant: B/C(NC)=C(/N)F
Product: BCN/C=C(\N)F
Barrier: 80.6 kcal/mol
Reaction energy: 17.0 kcal/mol

Reactant: N#CO[C@]12C[Si@H]1CN=N2
Product: C=C1N=NC[SiH]1N=C=O
Barrier: 27.1 kcal/mol
Reaction energy: -77.6 kcal/mol

Reactant: N#CO[C@]12C[Si@H]1CN=N2
Product: N#COC1=NN=C[SiH2]C1
Barrier: 33.9 kcal/mol
Reaction energy: -24.0 kcal/mol

Reactant: N#CO[C@]12C[Si@H]1CN=N2
Product: C1=C2N=NC[SiH]12.N=C=O
Barrier: 45.4 kcal/mol
Reaction energy: 20.1 kcal/mol

Reactant: C=N[C@]1(C)C=C(Br)[C@@H]1CC
Product: C=N/C(C)=C\C(Br)=C\CC
Barrier: 32.9 kcal/mol
Reaction energy: -7.9 kcal/mol

Reactant: C=N[C@]1(C)C=C(Br)[C@@H]1CC
Product: C=N/C(C)=C/C(Br)=C\CC
Barrier: 34.7 kcal/mol
Reaction energy: -8.3 kcal/mol

Reactant: C=N[C@]1(C)C=C(Br)[C@@H]1CC
Product: C/C=C/C(Br)=C\C(C)=N\C
Barrier: 48.5 kcal/mol
Reaction energy: -10.8 kcal/mol

Reactant: C=N[C@]1(C)C=C(Br)[C@@H]1CC
Product: C=C.C=NC1(C)C=C(Br)C1
Barrier: 61.6 kcal/mol
Reaction energy: 29.7 kcal/mol

Reactant: COC1C=CCN1C=O
Product: C=O.O=CN1C=CCC1
Barrier: 50.0 kcal/mol
Reaction energy: 13.2 kcal/mol

Reactant: COC1C=CCN1C=O
Product: CO.O=Cn1cccc1
Barrier: 61.9 kcal/mol
Reaction energy: 1.9 kcal/mol

Reactant: COC1C=CCN1C=O
Product: C=O.COC1=NCC=C1
Barrier: 73.7 kcal/mol
Reaction energy: 24.5 kcal/mol

Reactant: COC1C=CCN1C=O
Product: C=O.COC1C=CC=N1
Barrier: 82.7 kcal/mol
Reaction energy: 39.2 kcal/mol